Loss of hydrogen fluoride, calculated barrier and reaction energy (electronic energies, gas phase; products apart; closed-shell steps only; ±0.6 kcal/mol)

barrier, reaction energy in kcal/mol
- CNSC[C@@](C)(Cl)[C@@H](C)F → C=CC(C)(Cl)CSNC.F: 57.5, 17.4
- CC1(F)NCC/C1=C(\F)S → CC1=NCC/C1=C(\F)S.F: 34.3, 8.2
- C/C=C(\F)CN(C)C → CC=C=CN(C)C.F: 74.0, 23.5
- C#CCC(F)CC → C#C/C=C/CC.F: 58.6, 12.8
- CN1CNC(N)(F)C1 → CN1C=C(N)NC1.F: 32.0, 20.6
- C=CSC(C)CF → C=CSC(=C)C.F: 64.0, 11.7
- CO[C@@](C)(O)[C@@H](O)F → COC(C)(O)C=O.F: 51.3, 14.4
- FC(F)C[OH+][B-](F)(F)F → F.FB(F)OCC(F)F: 28.9, 13.5
- C=C(OC=O)C(C)F → C=CC(=C)OC=O.F: 60.6, 11.9
- C[C@@H]1SNC(F)(F)[Si@H]1C → C[C@@H]1SN=C(F)[Si@H]1C.F: 47.1, 5.2
- CCOC1(C(C)(F)S)CC1 → CCOC1(C(C)=S)CC1.F: 42.8, 7.7
- CC[C@@H](P)[C@](C)(N)F → CC/C(P)=C(\C)N.F: 41.5, 15.1
- CC[C@@H](P)[C@](C)(N)F → C=C(N)C(P)CC.F: 40.4, 17.9
- CCCC1=C(C(=O)F)C1 → CCCC1=CC1=C=O.F: 70.6, 45.6
- CP(F)/C=C(\Cl)C(N)=O → CP=C=C(Cl)C(N)=O.F: 75.4, 49.2